Ring opening: 5 computed examples (electronic energies, gas phase; closed-shell steps only; from a machine-learned potential)

reaction energy, barrier in kcal/mol
- SCC1CC=NC=N1 → C=C/N=C\N=C\CS: 19.0 ± 0.6, 39.0 ± 0.6
- C=N[C@H]1ON[C@]1(C)N → C=[N+]=CC(C)(N)N[O-]: 30.0 ± 2.1, 52.1 ± 2.1
- CC#CC#CC1=CNC1F → CC#CC#C/C(C=N)=C/F: -13.7 ± 0.7, 36.3 ± 0.7
- CC#C/N=C1\SC1P → CC#C/N=[C-]/[S+]=C\P: 40.5 ± 0.6, 48.2 ± 0.6
- CC1=C2[C@H](O)[C@H]2C1 → C=C(C)C1=CC1O: -32.0 ± 0.3, 41.2 ± 0.5